Partners for C#CC/C=C/CCl: lowest calculated barriers found (gas phase, no zero-point energy; relative to separate molecules; machine-learned potential, ±0.6 kcal/mol)

barrier and reaction energy in kcal/mol
boron trifluoride → FB(F)/C=C(\F)C/C=C/CCl   30.8   -0.6
hydrogen cyanide → N=CC=C=C/C=C/CCl   32.8   -17.3
ethanol → C=C(C/C=C/CCl)OCC   46.4   -35.5
silane → C=C([SiH3])C/C=C/CCl   49.9   -42.4
water → C=C(O)C/C=C/CCl   53.2   -30.4